O=C/C=C/CO with 6 partners: lowest computed barriers found (electronic energies, gas phase; relative to separate molecules; machine-learned potential, ±2 kJ/mol)

| partner | products | barrier (kJ/mol) | reaction energy (kJ/mol) |
|---|---|---|---|
| 2-methoxybutadiene | COC1=CC[C@H](C=O)[C@@H](CO)C1 | 91 | -171 |
| 1-methoxybutadiene | CO[C@H]1C=CCO[C@@H]1/C=C/CO | 132 | -63 |
| dimethylamine | CNCC(/C=C\O)CO | 189 | -74 |
| pyrrole | OC[C@H]1C=CO[C@@H]2NC=C[C@@H]21 | 130 | -31 |
| phenol | O=C1C=CC=C[C@H]1[C@H](O)/C=C/CO | 103 | 24 |
| hydrazine | NNC(/C=C\O)CO | 60 | -76 |